Lowest calculated barriers found (gas phase, no zero-point energy; reactants and products apart; closed-shell steps only; machine-learned potential)

reaction, barrier, reaction energy (kcal/mol)
C=C=CC#CS.O=C1C=CO1 >> C=C=CC(=C=S)C1CC(=O)O1  10.9 ± 0.8  -56.4 ± 0.8
C=C=CC#CS.O=C1C=CO1 >> C=C1C=C=C(S)[C@@H]2C(=O)O[C@H]12  16.6 ± 0.8  -51.9 ± 0.8
C=C=CC#CS.O=C1C=CO1 >> C=C1C=C=C(S)[C@@H]2OC(=O)[C@H]12  17.7 ± 0.8  -50.8 ± 0.8
C=C=CC#CS.O=C1C=CO1 >> C#C[C@@H](C#CS)[C@H]1COC1=O  30.8 ± 0.8  -34.0 ± 0.8
B[C@@H]1OCS[SiH2][C@H]1C >> [BH3-]C1(C)C=[O+]CS[SiH2]1  21.9 ± 0.6  11.3 ± 0.6
B[C@@H]1OCS[SiH2][C@H]1C >> B=CC(C)[SiH2]SCO  81.1 ± 0.6  22.1 ± 0.6
C/C=C1\CCCC1N >> C/C=C1/C=CCC1.N  71.4 ± 0.6  10.0 ± 0.6
C/C=C1\CCCC1N >> CCC1CCCC1=N  79.0 ± 2.1  -7.5 ± 0.6
C/C=C1\CCCC1N >> C/C=C\CCCC=N  96.0 ± 0.6  13.3 ± 0.6
C/C=C1\CCCC1N >> C/C=C(/C=N)CCC  98.4 ± 0.6  7.0 ± 0.6
CO[C@@]1(C(C)C)COC[C@H]1C >> CO[C@@]1(CO)[C@H](C)CC[C@@H]1C  100.3 ± 2.1  -8.3 ± 0.4
N=C1C(=S)[C@@H]2NN[C@H]12 >> N=c1c[nH+][nH]cc1[S-]  19.5 ± 0.6  -17.2 ± 0.6
N=C1C(=S)[C@@H]2NN[C@H]12 >> N=C=C([S-])C1C=[NH+]N1  35.0 ± 0.6  30.0 ± 0.6
N=C1C(=S)[C@@H]2NN[C@H]12 >> N=[NH+]C1C=C([S-])C1=N  35.6 ± 2.1  14.0 ± 2.1
N=C1C(=S)[C@@H]2NN[C@H]12 >> N=C(C=S)C1C=NN1  52.2 ± 2.1  -12.0 ± 0.6
N=C1C(=S)[C@@H]2NN[C@H]12 >> NC(=C=S)C1C=NN1  54.6 ± 0.6  -4.8 ± 0.6
N=C1C(=S)[C@@H]2NN[C@H]12 >> N#CC(=S)C1CNN1  83.5 ± 0.6  -18.0 ± 0.6
CCCSC=C(O)O >> CCCSC=C=O.O  52.6 ± 0.6  16.5 ± 0.6
CCCSC=C(O)O >> C=CC.OC(O)C=S  55.9 ± 0.6  32.4 ± 0.6
CCCSC=C(O)O >> C=CC.OC(O)=CS  81.4 ± 0.6  24.5 ± 0.6
C=NCCCC.CCSCCCl >> CCCCNCC(CCl)SCC  64.3 ± 2.2  -17.0 ± 0.8
F[C@@H]1C[C@@H]2CC[C@H]1[C@H]2Cl >> Cl[C@H]1[C@@H]2C=C[C@H]1CC2.F  65.4 ± 0.6  17.2 ± 0.6